Isomers by computed energy, eV (gas phase, electronic energies; best shapes found)

N[C@@H]1S[C@@H]1/C=C/[SiH3]  0.00
N[C@@H]1S[C@@H]1/C=C\[SiH3]  0.08 ± 0.02
NC(S)C=C=C[SiH3]  0.61 ± 0.02
N[C@@H]1/C(=C/[SiH3])[C@H]1S  1.01 ± 0.02
[NH3+]C([S-])C=C=C[SiH3]  1.55 ± 0.02

---

CC(=O)[C@@]1(O)S[C@H](Cl)C1=O  0.00
CC(=O)C(=O)C(=O)C(S)Cl  0.19 ± 0.03
CC1(O)[S+]2C(Cl)=C([O-])C21O  1.91 ± 0.03
CC(=O)C1(O)[S+]2[C-](Cl)C21O  2.91 ± 0.03

---

C=C(Cl)C(C)(C)/C=N/S  0.00
C=C(Cl)C(C)(C)/C=[NH+]/[S-]  0.28 ± 0.03
CC1(C)[C@@H](N=S)[C@]1(C)Cl  0.80 ± 0.09

---

OCC(O)C1OCCO1  0.00
C=CO[C@@H](O)[C@H](O)CO  0.27 ± 0.02
OCCO/C=C(\O)CO  0.56 ± 0.02

---

NSC1COC(=S)CN1  0.00
NSC(CO)/N=C/C=S  0.57 ± 0.03
NSC(CO)NC=C=S  0.96 ± 0.03

---

N#CC/C=C(\N)[SiH3]  0.00
N#CCCC(=N)[SiH3]  0.05 ± 0.02
N=C=C/C=C(\N)[SiH3]  0.99 ± 0.02
N=C=CCC(=N)[SiH3]  1.23 ± 0.02
N=C([SiH3])C1CC1=N  1.68 ± 0.02